Loss of isocyanic acid, calculated (gas phase, no zero-point energy; products apart; closed-shell steps only; from a machine-learned potential)

(barrier, reaction energy; kJ/mol)
NC(=O)CC(=S)OCF>>C=C(S)OCF.N=C=O  209 ± 3  124 ± 3
C=CCCNC(=O)C(N)C(N)=O>>C=CCCNC(=O)CN.N=C=O  383 ± 4  95 ± 4
COC(C)(C)COC=N>>COC(C)(C)C.N=C=O  368 ± 9  -43 ± 3
CC(C)(C)CNC(=O)C(N)C(N)=O>>CC(C)(C)CNC(=O)CN.N=C=O  382 ± 4  98 ± 4
NC(=O)CNC(=O)C(N)Cl>>CNC(=O)C(N)Cl.N=C=O  386 ± 3  75 ± 3
CNC(=O)C(N)C(N)=O>>CNC(=O)CN.N=C=O  382 ± 3  97 ± 3
N=C(O)CC(=S)OCO>>C=C(S)OCO.N=C=O  190 ± 3  90 ± 3
O=C1NSCC(F)(F)C1=O>>N=C=O.O=C1SCC1(F)F  291 ± 3  -14 ± 3
CC(C)C(N)C(=O)NCC(N)=O>>CNC(=O)C(N)C(C)C.N=C=O  438 ± 4  72 ± 4
CCOCC(F)(Cl)OC#N>>CCO/C=C(\F)Cl.N=C=O  178 ± 3  -14 ± 3